Lowest calculated barriers found (electronic energies, gas phase; products apart; machine-learned potential)

CC[C@@H](N)/C(Cl)=C(/S)[C@@H](C)Cl
- CC[C@@H]([NH3+])/C(Cl)=C(/[S-])[C@@H](C)Cl: barrier 47 ± 1 kcal/mol; energy change +25 ± 1 kcal/mol
- CC[C@@H](N)[C@@]1(Cl)S[C@@H]1[C@@H](C)Cl: barrier 55 ± 2 kcal/mol; energy change -5 ± 1 kcal/mol
- CCC(N)=C=C(S)C(C)Cl.Cl: barrier 66 ± 1 kcal/mol; energy change +25 ± 1 kcal/mol
- CC(Cl)/C(S)=C/Cl.CCC=N: barrier 72 ± 1 kcal/mol; energy change +20 ± 1 kcal/mol
- C/C=C\C(Cl)=C(\S)C(C)Cl.N: barrier 75 ± 1 kcal/mol; energy change +14 ± 1 kcal/mol
CC1=C(CO)CC(O)O1
- CC(=O)C(CO)CC=O: barrier 43 ± 1 kcal/mol; energy change -4 ± 1 kcal/mol
- C/C(O)=C(\CO)CC=O: barrier 46 ± 1 kcal/mol; energy change +7 ± 1 kcal/mol
- C=O.CC1=CCC(O)O1: barrier 72 ± 1 kcal/mol; energy change +21 ± 1 kcal/mol
- C[C@@H]1O[C@@H](O)C[C@]12CO2: barrier 79 ± 1 kcal/mol; energy change +16 ± 1 kcal/mol
- C/C(CO)=C(/C)OC=O: barrier 87 ± 1 kcal/mol; energy change +2 ± 1 kcal/mol
- CC1=C(CO)[CH-]C(O)[OH+]1: barrier 90 ± 1 kcal/mol; energy change +82 ± 1 kcal/mol
C[C@@H]1CB[C@H]2C(=O)[C@@H]12
- CC1C=CBC1.[C-]#[O+]: barrier 20 ± 1 kcal/mol; energy change -17 ± 1 kcal/mol
- CC1C=C[BH-](C#[O+])C1: barrier 56 ± 2 kcal/mol; energy change -23 ± 1 kcal/mol
COC(N)CSC=O
- COC(CS)NC=O: barrier 41 ± 1 kcal/mol; energy change -9 ± 1 kcal/mol
- CO.N=CCSC=O: barrier 58 ± 1 kcal/mol; energy change +18 ± 1 kcal/mol
- CO[C@@H]1CS[C@H](O)N1: barrier 60 ± 1 kcal/mol; energy change -2 ± 1 kcal/mol
- COC(N)COC=S: barrier 62 ± 1 kcal/mol; energy change +13 ± 1 kcal/mol
- CO/C=C/SC=O.N: barrier 62 ± 1 kcal/mol; energy change +19 ± 1 kcal/mol
- NC(CS)OCC=O: barrier 86 ± 1 kcal/mol; energy change +6 ± 1 kcal/mol